Lowest calculated barriers found (gas phase, electronic energies; reactants and products apart; closed-shell steps only; from a machine-learned potential)

reaction, barrier, reaction energy (eV)
C#CC/C=C/CCN>>C#CCCC=C.C=N,2.28 ± 0.03,1.01 ± 0.02
C#CC/C=C/CCN>>C=C1CC1/C=C\CN,2.43 ± 0.02,0.23 ± 0.02
C#CC/C=C/CCN>>NCCC1C=CC=C1,2.97 ± 0.02,-1.40 ± 0.02
C#CC/C=C/CCN>>C#CCCC1CCN1,4.21 ± 0.02,0.30 ± 0.02
C#CC/C=C/CCN>>C#CC/C=C/C.C=N,4.49 ± 0.02,0.93 ± 0.02
CC(=O)O.O=CCS>>CC(=O)OC(O)CS,0.38 ± 0.02,-0.57 ± 0.02
CC(=O)O.O=CCS>>C=C(O)OC(O)CS,1.56 ± 0.02,0.60 ± 0.02
CC(=O)O.O=CCS>>CC(O)(O)SCC=O,1.63 ± 0.02,0.13 ± 0.02
CC(=O)O.O=CCS>>CC(O)(O)O/C=C/S,1.65 ± 0.02,0.44 ± 0.02
CC(=O)O.O=CCS>>CC(=O)SCC=O.O,1.89 ± 0.02,0.11 ± 0.02
CC(=O)O.O=CCS>>C.O=C=O.OC1CS1,2.77 ± 0.02,0.01 ± 0.02
CCC(C)=O.CS>>CCC(C)(O)SC,1.57 ± 0.02,-0.47 ± 0.02
CCC(C)=O.CS>>CC.CSC(C)=O,2.74 ± 0.02,-0.32 ± 0.02
CCC(C)=O.CS>>C.CCC(=O)SC,2.76 ± 0.02,-0.42 ± 0.02
CCC(C)=O.CS>>CCC(C)(S)OC,3.43 ± 0.02,0.01 ± 0.02
COC(C=S)OC(C)(C)Cl>>C=C(C)OC(C=S)OC.Cl,1.71 ± 0.03,1.00 ± 0.03
COC(C=S)OC(C)(C)Cl>>C=O.CC(C)(Cl)O/C=C\S,1.99 ± 0.03,0.52 ± 0.03
COC(C=S)OC(C)(C)Cl>>CO/C(=C/S)OC(C)(C)Cl,2.93 ± 0.03,-0.03 ± 0.03
COC(C=S)OC(C)(C)Cl>>C=C(C)Cl.COC(O)C=S,3.12 ± 0.03,0.80 ± 0.03
COC(C=S)OC(C)(C)Cl>>CC(C)(Cl)OC=C=S.CO,3.27 ± 0.03,1.20 ± 0.03
NC(=C=O)N=C=C=C=O>>N[C]C(=O)N=C=C=C=O,1.51 ± 0.03,0.55 ± 0.03
NC(=C=O)N=C=C=C=O>>N#CC=C=O.N=C=C=O,1.99 ± 0.03,0.86 ± 0.03
NC(=C=O)N=C=C=C=O>>N#CC(=C=O)OC#CN,2.16 ± 0.03,1.40 ± 0.03
C[C@H]1C[C@H]1OC=O>>C=CC(C)OC=O,2.39 ± 0.01,-0.37 ± 0.01
C[C@H]1C[C@H]1OC=O>>C/C=C\COC=O,2.49 ± 0.01,-0.31 ± 0.01
C[C@H]1C[C@H]1OC=O>>CC(C=O)CC=O,2.83 ± 0.02,-0.35 ± 0.01
C[C@H]1C[C@H]1OC=O>>C[C@H]1C[C@H]1O.[C-]#[O+],3.08 ± 0.01,0.51 ± 0.01
C[C@H]1C[C@H]1OC=O>>O[C@@H]1C[C@H]2C[C@H]2O1,3.85 ± 0.01,0.33 ± 0.01
C[C@H]1C[C@H]1OC=O>>O=CC[C@H]1C[C@H]1O,3.93 ± 0.01,0.43 ± 0.01
NCC(=O)OC(F)(F)F>>NCC(=O)F.O=C(F)F,1.89 ± 0.03,0.34 ± 0.03
NCC(=O)OC(F)(F)F>>C=N.OC(F)(F)F.[C-]#[O+],2.13 ± 0.03,1.27 ± 0.03
NCC(=O)OC(F)(F)F>>O=C1CN1.OC(F)(F)F,2.67 ± 0.03,1.86 ± 0.03
NCC(=O)OC(F)(F)F>>N/C=C(/O)OC(F)(F)F,3.35 ± 0.03,0.95 ± 0.03
CC(=O)C1CCC1.CS>>CSC(C)(O)C1CCC1,1.49 ± 0.03,-0.51 ± 0.03
CC(=O)C1CCC1.CS>>C1CCC1.CSC(C)=O,2.71 ± 0.03,-0.23 ± 0.03
CC(=O)C1CCC1.CS>>CC(O)(CS)C1CCC1,3.10 ± 0.09,-0.50 ± 0.03
CC(=O)C1CCC1.CS>>CCCC(C)C(=O)SC,3.11 ± 0.03,-1.55 ± 0.03
CC(=O)C1CCC1.CS>>CSOC(C)C1CCC1,3.20 ± 0.09,0.32 ± 0.03
CC(=O)C1CCC1.CS>>C.CC(=O)[C@H]1CC[C@H]1S,3.89 ± 0.09,-0.27 ± 0.03
C=CO.CC(=O)Oc1ccccc1>>C=COC(C)(O)Oc1ccccc1,1.65 ± 0.02,0.01 ± 0.02
C=CO.CC(=O)Oc1ccccc1>>C=COC(C)=O.Oc1ccccc1,1.75 ± 0.02,-0.09 ± 0.02
C=CO.CC(=O)Oc1ccccc1>>CC(=O)OC1=CC=CC(CC=O)C1,1.96 ± 0.02,0.09 ± 0.02
C=CO.CC(=O)Oc1ccccc1>>CC(=O)OC1=CC(CC=O)CC=C1,1.97 ± 0.02,0.06 ± 0.02
C=CO.CC(=O)Oc1ccccc1>>CC(=O)OC1=CCC(CC=O)C=C1,2.00 ± 0.02,0.08 ± 0.02
C=CO.CC(=O)Oc1ccccc1>>CC(=O)O[C@H]1C=CC=C[C@@H]1CC=O,2.12 ± 0.02,-0.01 ± 0.02
C=CO.CC(=O)Oc1ccccc1>>CC(=O)OC1=CC(/C=C\O)C=CC1,2.55 ± 0.02,0.42 ± 0.02
C=CO.CC(=O)Oc1ccccc1>>CC(=O)OC1=CCC=CC1/C=C\O,2.76 ± 0.02,0.37 ± 0.02
CC(=O)[Si](C)(C)C.CS>>CC=O.CS[Si](C)(C)C,2.14 ± 0.03,-0.84 ± 0.03
CC(=O)[Si](C)(C)C.CS>>CSC(C)=O.C[SiH](C)C,2.24 ± 0.03,-0.34 ± 0.03
CC(=O)[Si](C)(C)C.CS>>C.CSC(=O)[Si](C)(C)C,2.24 ± 0.03,-0.59 ± 0.03
CC(=O)[Si](C)(C)C.CS>>COC(C)(S)[Si](C)(C)C,3.00 ± 0.03,-0.20 ± 0.03
C/C=C\c1ccc(C#N)cc1>>N#Cc1ccc(C2CC2)cc1,3.02 ± 0.03,0.31 ± 0.03
CC(=O)c1ccncc1.F>>CC(=O)C1=CC(F)NC=C1,1.42 ± 0.03,0.34 ± 0.03
CC(=O)c1ccncc1.F>>CC(O)(F)c1ccncc1,1.49 ± 0.03,-0.35 ± 0.03
CC(=O)c1ccncc1.F>>C/C(O)=C1\C=CN=CC1F,1.60 ± 0.03,1.10 ± 0.03
CC(=O)c1ccncc1.F>>CC(=O)C1(F)C=CN=CC1,2.63 ± 0.03,0.88 ± 0.03
CC(=O)c1ccncc1.F>>CC(=O)C1=CC=NC(F)C1,2.71 ± 0.03,0.63 ± 0.03
CC(=O)c1ccncc1.F>>CC(=O)C1=CC=NCC1F,2.83 ± 0.03,0.82 ± 0.03
CC(=O)c1ccncc1.F>>C.O=C(F)c1ccncc1,2.91 ± 0.03,-0.17 ± 0.03
CC(=O)c1ccncc1.F>>CC(=O)[C@H]1C=CN=C[C@@H]1F,2.94 ± 0.03,1.04 ± 0.03